Calculated relative energies of isomers, eV (electronic energies, gas phase; best shapes found; ±0.03 eV)

CCC#C[SiH]1CC=CC1 < CCC1=C[Si]12CC=CC2 < C=C/C=C\[SiH2]C#CCC
0.00, 0.40, 1.03

C[C@H]1CO[C@@H]1C=C=N < CC(C=C=C=N)CO < C=CCOC=C=CN < C[C@H]1CO[C@@H]1C#CN
0.00, 0.18, 0.47, 0.58

CC(C)=C(C)OC[SiH2]F < CC1(C)OC[SiH2]C1(C)F < C=C([SiH2]CO)C(C)(C)F < CC(C)(F)C1(C)OC[SiH2]1
0.00, 1.31, 1.51, 1.79